Loss of chloromethane: 4 computed examples (gas phase, no zero-point energy; products apart; closed-shell steps only; ±0.6 kcal/mol)

(barrier, reaction energy; kcal/mol)
- COC(Cl)COC(C)C → CC(C)OCC=O.CCl: 75, 9
- O=CC(S)(S)CCl → CCl.O=CC(=S)S: 83, 13
- C=NC(Cl)(CN)OC → C=NC(=O)CN.CCl: 79, 2
- C=C[C@H](Cl)O[C@H](Cl)OC → C=CC(Cl)OC=O.CCl: 63, -7